Calculated reactions, lowest barriers found (gas phase, electronic energies; reactants and products apart; closed-shell steps only; ±0.8 kcal/mol)

**C=CO.OCCCl**

| product | barrier (kcal/mol) | reaction energy (kcal/mol) | kind |
|---|---|---|---|
| CC(O)OCCCl | 46.5 | -21.6 | addition |
| OCCOCCCl | 63.2 | -11.6 | addition |
| C=COCCCl.O | 68.8 | -2.6 |  |

---

**C=CO.ClCOc1ccccc1**

| product | barrier (kcal/mol) | reaction energy (kcal/mol) | kind |
|---|---|---|---|
| O[C@H]1C[C@@H]2C=C[C@@]1(OCCl)C=C2 | 41.7 | 3.5 | [4+2] cycloaddition |
| O[C@H]1C[C@@H]2C=C[C@H]1C(OCCl)=C2 | 41.9 | 4.3 | [4+2] cycloaddition |
| O[C@H]1C[C@@]2(OCCl)C=C[C@@H]1C=C2 | 42.0 | 4.8 | [4+2] cycloaddition |
| O=CCC1C=CC=C(OCCl)C1 | 44.1 | 0.0 | addition |
| O=CCC1CC=CC=C1OCCl | 44.6 | -0.3 | addition |
| O=CCC1(OCCl)C=CC=CC1 | 49.8 | 3.4 | addition |
| O=CCC1C=CC(OCCl)=CC1 | 52.9 | 2.0 | addition |
| O/C=C\C1(OCCl)C=CCC=C1 | 59.7 | 14.5 | addition |

---

**C=CO.FC(F)(F)CCl**

| product | barrier (kcal/mol) | reaction energy (kcal/mol) | kind |
|---|---|---|---|
| C=COC(F)(F)CCl.F | 70.2 | 1.2 |  |
| OCCC(Cl)C(F)(F)F | 87.5 | -23.0 | addition |
| OC(F)CC(F)(F)CCl | 88.4 | -21.9 |  |

---

**C[Si](C)(C)CCl.O**

| product | barrier (kcal/mol) | reaction energy (kcal/mol) | kind |
|---|---|---|---|
| C.C[Si](C)(O)CCl | 49.8 | -26.1 |  |
| C[Si](C)(C)CO.Cl | 56.2 | 11.1 |  |